Lowest calculated barriers found (gas phase, no zero-point energy; relative to separate molecules; ±3 kJ/mol)

Reactant: BO.N=CCc1ccc(N)cc1
Product: N=CCC1=CC(BO)C(N)=CC1
Barrier: 177 kJ/mol
Reaction energy: -8 kJ/mol

* * *

Reactant: BO.CC(=N)c1ccccc1
Product: C/C(N)=C1\C=CC=CC1BO
Barrier: 177 kJ/mol
Reaction energy: 10 kJ/mol

Reactant: BO.CC(=N)c1ccccc1
Product: CC(=N)C1(BO)C=CCC=C1
Barrier: 193 kJ/mol
Reaction energy: 28 kJ/mol